Easiest reactions found, calculated (electronic energies, gas phase; products apart; closed-shell steps only; from a machine-learned potential, ±0.6 kcal/mol)

product, barrier, reaction energy (kcal/mol)

O=C=C(F)C=C1CC1
O=C1C(F)=CC12CC2	20.2	-19.2
O=C/C(F)=C\C1=CC1	40.5	-0.6
O[C]/C(F)=C\C1=CC1	60.7	48.5


C/C=C(\C)COC(N)CCl
C/C=C(\C)CO.N=CCCl	57.7	16.5
C/C=C(\C)CO.N[C]CCl	60.7	43.7
C=C(N)OC/C(C)=C/C.Cl	67.4	11.1
C=CC(=C)C.NC(O)CCl	81.4	9.2


CC1CCNP1O
CC1CC[NH2+]P1[O-]	30.7	14.6
CC1CCN=P1.O	62.5	39.5
CCCCNP=O	66.4	-1.1
CC(CC=N)PO	71.5	30.3
CCCC/N=P\O	89.2	15.1


CN[C@H](C#CS)[C@H](C)O
CC=O.CNC=C=CS	44.5	12.0
CN[C@H](C=C=S)[C@H](C)O	44.7	-13.7
C=CO.CNC=C=CS	60.6	21.3
CC=O.CNCC#CS	82.0	16.7
C[C@H](O)[C@H]1/C(=C\S)N1C	86.3	2.4